Lowest calculated barriers found (electronic energies, gas phase; products apart; closed-shell steps only; from a machine-learned potential)

From CC1CCCNOC1=O
→ CC(CCC=N)C(=O)O: barrier 2.09 ± 0.03 eV, energy change -1.48 ± 0.03 eV
→ CC1CCCN1.O=C=O: barrier 2.49 ± 0.09 eV, energy change -1.82 ± 0.03 eV  (loss of carbon dioxide)
→ C[C@H]1CCCN2O[C@]12O: barrier 2.54 ± 0.03 eV, energy change 0.66 ± 0.03 eV
→ CC1=C(O)ONCCC1: barrier 3.23 ± 0.03 eV, energy change 0.99 ± 0.03 eV  ([1,3] hydrogen shift)
→ C=N.CC1CC1.O=C=O: barrier 3.53 ± 0.09 eV, energy change -0.07 ± 0.03 eV
→ CC1CCCNO1.[C-]#[O+]: barrier 4.47 ± 0.03 eV, energy change 0.78 ± 0.03 eV  (loss of carbon monoxide)
→ C=NOC(=O)C(C)CC: barrier 4.60 ± 0.03 eV, energy change 0.40 ± 0.03 eV